Computed reactions, easiest found (gas phase, no zero-point energy; products apart; closed-shell steps only; machine-learned potential)

Start: C/N=C(/O)CCl
→ CNC(=O)CCl: barrier 33 ± 1 kcal/mol; ΔE -16 ± 1 kcal/mol  ([1,3] hydrogen shift)
→ C=NC(=C)O.Cl: barrier 60 ± 1 kcal/mol; ΔE +23 ± 1 kcal/mol  (loss of hydrogen chloride)
→ CN1CC1(O)Cl: barrier 72 ± 2 kcal/mol; ΔE +25 ± 1 kcal/mol
→ C=N/C(O)=C\Cl.[H][H]: barrier 73 ± 1 kcal/mol; ΔE +46 ± 1 kcal/mol  (loss of hydrogen)
→ CCl.CN=C=O: barrier 94 ± 1 kcal/mol; ΔE +2 ± 1 kcal/mol  (loss of chloromethane)

---

Start: COCc1cccc(S(=O)(=O)OC)c1
→ COCC1=CC(=S(=O)=O)C=CC1OC: barrier 99 ± 1 kcal/mol; ΔE +55 ± 1 kcal/mol  ([1,5] shift of a group)

---

Start: N/C=C(\F)C(O)(O)CBr
→ N/C=C(\F)C(=O)CBr.O: barrier 43 ± 1 kcal/mol; ΔE +5 ± 1 kcal/mol  (loss of water)
→ [NH2+]=C[C@@H](F)[C@@]([O-])(O)CBr: barrier 59 ± 1 kcal/mol; ΔE +35 ± 1 kcal/mol  ([1,3] hydrogen shift)
→ [NH2+]=C[C@@H](F)[C@]([O-])(O)CBr: barrier 63 ± 1 kcal/mol; ΔE +38 ± 1 kcal/mol  ([1,3] hydrogen shift)
→ N/C=C(F)/C(O)=C/Br.O: barrier 64 ± 1 kcal/mol; ΔE +14 ± 1 kcal/mol  (loss of water)
→ NC[C@@]1(F)O[C@]1(O)CBr: barrier 71 ± 1 kcal/mol; ΔE +10 ± 1 kcal/mol
→ CBr.N/C=C(\F)C(=O)O: barrier 72 ± 1 kcal/mol; ΔE -3 ± 1 kcal/mol  (loss of bromomethane)
→ NC[C@@]1(F)O[C@@]1(O)CBr: barrier 77 ± 1 kcal/mol; ΔE +11 ± 1 kcal/mol
→ N=C/C(F)=C(\O)CBr.O: barrier 88 ± 1 kcal/mol; ΔE +17 ± 1 kcal/mol  (loss of water)